Lowest calculated barriers found (gas phase, no zero-point energy; products apart; from a machine-learned potential, ±1.8 kJ/mol)

**[C-]#[N+]C/C=C\O**
- C#N.C=CC=O: barrier 141 kJ/mol   energy change -14 kJ/mol  (loss of hydrogen cyanide)
- [C-]#[N+]CCC=O: barrier 277 kJ/mol   energy change -37 kJ/mol  ([1,3] hydrogen shift)
- [C-]#[N+]CC[C]O: barrier 305 kJ/mol   energy change 194 kJ/mol  ([1,2] hydrogen shift)